Calculated reactions, lowest barriers found (gas phase, no zero-point energy; relative to separate molecules; products apart, ions in contact; closed-shell steps only; machine-learned potential, ±3 kJ/mol)

**O=C(F)CCCl.[SiH4]**
  F[SiH3].O=CCCCl   activation energy 167 kJ/mol, ΔE = -126 kJ/mol
  FC(CCCl)O[SiH3]   activation energy 167 kJ/mol, ΔE = -134 kJ/mol  (addition)
  F.O=C([SiH3])CCCl   activation energy 264 kJ/mol, ΔE = 23 kJ/mol
**O=C(F)CF.[SiH4]**
  F[SiH3].O=CCF   activation energy 154 kJ/mol, ΔE = -132 kJ/mol
  FCC(F)O[SiH3]   activation energy 162 kJ/mol, ΔE = -141 kJ/mol  (addition)
  F.O=C([SiH3])CF   activation energy 252 kJ/mol, ΔE = 11 kJ/mol
**CN(C)C.O=C(F)CC1CO1**
  CN(C)C[C@](O)(F)C[C@@H]1CO1   activation energy 325 kJ/mol, ΔE = -52 kJ/mol  (addition)
**CN(C)C.CP(C)CC(=O)F**
  CF.CN(C)C(=O)CP(C)C   activation energy 293 kJ/mol, ΔE = -9 kJ/mol
**C=CCC(=O)F.CN(C)C**
  CC(CC(=O)F)CN(C)C   activation energy 311 kJ/mol, ΔE = -117 kJ/mol
  CCC(CC(=O)F)N(C)C   activation energy 328 kJ/mol, ΔE = -100 kJ/mol
**CN(C)C.CN(C)CC(=O)F**
  CN(C)/C=C(/O)F.CN(C)C   activation energy 116 kJ/mol, ΔE = 106 kJ/mol  (hydrogen shift, carried by another molecule)
  CN(C)CC(=O)CN(C)C.F   activation energy 295 kJ/mol, ΔE = 15 kJ/mol
  CN(C)CC(O)(F)CN(C)C   activation energy 411 kJ/mol, ΔE = -46 kJ/mol  (addition)
**CN(C)C.O=C(F)CC(F)F**
  C[NH+](C)C.[O-]/C(F)=C\C(F)F   activation energy 47 kJ/mol, ΔE = 45 kJ/mol  (hydrogen transfer between molecules)
  CF.CN(C)C(=O)CC(F)F   activation energy 290 kJ/mol, ΔE = -13 kJ/mol
  CN(C)CC(O)(F)CC(F)F   activation energy 342 kJ/mol, ΔE = -53 kJ/mol  (addition)
**CN(C)C.O=C(F)CCF**
  CN(C)CC(=O)CCF.F   activation energy 290 kJ/mol, ΔE = 16 kJ/mol
  CF.CN(C)C(=O)CCF   activation energy 294 kJ/mol, ΔE = -10 kJ/mol